Computed reactions, easiest found (electronic energies, gas phase; closed-shell steps only; machine-learned potential, ±0.6 kcal/mol)

Reactions of CCC(C)NC1CC1

| product | barrier (kcal/mol) | reaction energy (kcal/mol) |
|---|---|---|
| CC/C=N/C(C)CC | 60.1 | -16.4 |
| C=CCNC(C)CC | 66.5 | -4.3 |
| C=C(C)NC(C)CC | 76.2 | -14.7 |